Calculated reaction energies (gas phase, no zero-point energy; products apart; closed-shell steps only)

reaction, reaction energy (kcal/mol)
C=CC/C(Cl)=C(\C)ON -> C=C(ON)[C@@]1(Cl)C[C@H]1C | 3 ± 1
C=CC/C(Cl)=C(\C)ON -> C=CC=C=C(C)ON.Cl | 25 ± 1
C=CC/C(Cl)=C(\C)ON -> C#C.C=C(Cl)C(C)ON | 38 ± 1
C#COOC -> C=C=O.C=O | -82 ± 1
N=C=C1CCOC=N1 -> C1=NC2(C=N2)CCO1 | 13 ± 1
N=C=C1CCOC=N1 -> N=C1OC=NC12CC2 | -15 ± 1
N=C=C1CCOC=N1 -> C=C.N=C=C=NC=O | 56 ± 1
N=C=C1CCOC=N1 -> [NH+]#CC1=CCOC[N-]1 | 53 ± 2
N=C=C1CCOC=N1 -> [C-]#[N+]C(=C=N)CCO | 24 ± 1
N=C=C1CCOC=N1 -> C=CC(=C=N)NC=O | -2 ± 1
C=C[C@@](C)(Br)[C@H](Cl)C=S -> C/C(Br)=C/CS/C=C/Cl | -2 ± 1
C=C[C@@](C)(Br)[C@H](Cl)C=S -> C[C@@]1(Br)[C@@H]2C[C@@H](S2)[C@H]1Cl | -15 ± 1
C=C[C@@](C)(Br)[C@H](Cl)C=S -> Br.C=CC(=C)C(Cl)C=S | 18 ± 1
C=C[C@@](C)(Br)[C@H](Cl)C=S -> Br.C=C=C(C)C(Cl)C=S | 29 ± 1
CC[C@@](C)(O)[C@@H](N)C=O -> CC[C@@]1(C)O[C@H](O)[C@@H]1N | 8 ± 1
CC[C@@](C)(O)[C@@H](N)C=O -> CCC(C)O.NC=C=O | 32 ± 1
CC[C@@](C)(O)[C@@H](N)C=O -> C=C(CC)C(N)C=O.O | 17 ± 1
CC[C@@](C)(O)[C@@H](N)C=O -> CCC(C)(O)/C(N)=C\O | 6 ± 1
CC[C@@](C)(O)[C@@H](N)C=O -> CC.CC(=O)C(N)C=O | 11 ± 1
C=C[C@@H](C)[C@@](F)(S)N(C)CN -> C=CC(C)C(=S)N(C)CN.F | -6 ± 1
C=C[C@@H](C)[C@@](F)(S)N(C)CN -> C=CC(C)C(F)([S-])[NH+](C)CN | 10 ± 1
C=C[C@@H](C)[C@@](F)(S)N(C)CN -> C/C=C\C.CN(CN)C(F)=S | -1 ± 1
C=C[C@@H](C)[C@@](F)(S)N(C)CN -> C[C@@H]1CCNCN(C)[C@]1(F)S | -12 ± 1
C=C[C@@H](C)[C@@](F)(S)N(C)CN -> C=CCC.CN(CN)C(F)=S | 0 ± 1
C=C[C@@H](C)[C@@](F)(S)N(C)CN -> C[C@H]1[C@@H](N)N(C)[C@](F)(S)[C@@H]1C | -26 ± 1